Computed reactions, easiest found (electronic energies, gas phase; closed-shell steps only; machine-learned potential)

{
 "reactant": "BC12CC1=NN=C2S",
 "reactions_kcal_mol": [
  {
   "product": "BC(CC#N)C1=NS1",
   "barrier": 50.6,
   "reaction_energy": -31.0,
   "error": 2.1
  },
  {
   "product": "BC1=C(S)NN=C=C1",
   "barrier": 66.7,
   "reaction_energy": -4.2,
   "error": 0.7
  }
 ]
}